Calculated reaction energies (electronic energies, gas phase; products apart; ±2 kJ/mol)

Start: C=C(C)C1=C[C@@]2(N)O[C@H]2S1
  C=C(C)C(=S)/C=C(/N)C=O   reaction energy -25 kJ/mol
  CC1=C2S[C@@H]3O[C@]3(N)[C@@H]2C1   reaction energy 67 kJ/mol
  CC1=C2C=C(N)OC(C1)S2   reaction energy 91 kJ/mol


Start: CP(C)C1C=COC1
  C1=CCOC1.C=PC   reaction energy 145 kJ/mol
  CP(C)[C@@H]1C[C@@H]1C=O   reaction energy 16 kJ/mol
  C/C(=C\C=O)P(C)C   reaction energy -14 kJ/mol
  CP(C)C1[CH-][O+]=CC1   reaction energy 196 kJ/mol
  CP(C)[C-]1C=C[OH+]C1   reaction energy 300 kJ/mol
  CP1C[C@@H]2COC[C@@H]21   reaction energy 6 kJ/mol